Isomers by computed energy, kcal/mol (gas phase, no zero-point energy; best shapes found; machine-learned potential, ±0.5 kcal/mol)

isomer,energy
CCC(C=N)C(N)=O,0.0
N=CCCCC(N)=O,2.0
NC(=O)[C@@H]1CC[C@H]1N,5.6
N=C(O)[C@@H]1CC[C@H]1N,18.8

isomer,energy
C=CC(C)Br,0.0
C=C(Br)CC,0.3
C=CCCBr,2.1
CC/C=C/Br,2.4
BrC1CCC1,4.3
BrCC1CC1,7.2

isomer,energy
CN(CF)SC(O)=C=N,0.0
CN(CF)SC#CNO,42.8
CN(CF)[S+]=C=CN[O-],49.7

isomer,energy
CC(C=O)COC=O,0.0
C=CC(OC)OC=O,17.2
CO/C=C/COC=O,17.6
CO[C@@H]1C[C@H]1OC=O,29.7

isomer,energy
C/C=C/C(N)=O,0.0
C/C=C(/[O-])C=[NH2+],41.1
C[C@@H]1C(=O)[C@H]1N,45.7
CC([C]N)C=O,54.4

isomer,energy
CC(=O)N[C@@H]1CC[C@H]1Cl,0.0
CCC(Cl)/C=N/C(C)=O,3.4
CC(=O)/N=C/CCCCl,3.9
CC(=O)C(Cl)CCC=N,8.5
C/C(O)=N\[C@@H]1CC[C@H]1Cl,12.0
C=C(O)N[C@@H]1CC[C@H]1Cl,25.0